Partners for N#CC/C=C/[N+](=O)[O-]: lowest computed barriers found (gas phase, no zero-point energy; relative to the pair in contact; products in contact; closed-shell steps only; from a machine-learned potential, ±0.8 kcal/mol)

| partner | products | barrier (kcal/mol) | reaction energy (kcal/mol) |
|---|---|---|---|
| acetylium | CC(=O)O[N+]1=CC2CC2=NO1 | 58.0 | 56.7 |
| fluoride | F.N#C/C=C/C=[N+]([O-])[O-] | 1.1 | -16.2 |
| nitronium | N#CC/C=C/N([O-])[O+]=O.N#[O+] | 41.9 | 33.7 |
| methoxide | CO.N#C/C=C/C=[N+]([O-])[O-] | 0.6 | -31.2 |
| azide ion | N#C/C=C\C=[N+]([O-])[O-].[N-]=[N+]=N | 5.7 | -4.0 |